Partners for Cc1ccc(CC#N)cc1: lowest computed barriers found (gas phase, electronic energies; relative to separate molecules; closed-shell steps only; from a machine-learned potential, ±0.8 kcal/mol)

borane: BC1C=C(CC#N)CC=C1C, barrier 35.9 kcal/mol, ΔE -1.9 kcal/mol
hydrogen chloride: Cc1ccc(CC(=N)Cl)cc1, barrier 37.2 kcal/mol, ΔE -4.6 kcal/mol
methyl vinyl ether: CO[C@H]1C[C@H]2C=C(C)[C@@H]1C=C2CC#N, barrier 37.3 kcal/mol, ΔE 0.6 kcal/mol
methylborane: CB[C@@]1(C)C=C[C@H](CC#N)C=C1, barrier 40.7 kcal/mol, ΔE 2.1 kcal/mol
hydrogen cyanide: CC1=C[C@H]2N=C[C@@H]1C=C2CC#N, barrier 43.0 kcal/mol, ΔE 20.4 kcal/mol
hydrazine: Cc1ccc(CC(=N)NN)cc1, barrier 52.7 kcal/mol, ΔE -17.0 kcal/mol
hydroxylamine: Cc1ccc(CC(=N)NO)cc1, barrier 53.2 kcal/mol, ΔE -13.3 kcal/mol
ammonia: Cc1ccc(CC(=N)N)cc1, barrier 55.6 kcal/mol, ΔE -10.4 kcal/mol